Calculated start, saddle point and product (gas phase, electronic energies; machine-learned potential, ±3 kJ/mol)

CNC(N)C(C)(C)NP → CN(P)C(N)C(C)(C)N

Start (Å)
C 0.555 -0.715 2.702
N 0.120 0.046 1.548
C 0.269 -0.642 0.279
N 1.572 -1.237 -0.019
C -0.132 0.289 -0.892
C 1.000 1.255 -1.237
C -0.453 -0.570 -2.114
N -1.276 1.111 -0.485
P -2.635 0.371 0.241
H 1.619 -0.986 2.696
H 0.355 -0.145 3.606
H -0.024 -1.638 2.756
H 0.547 0.961 1.520
H -0.437 -1.477 0.301
H 1.749 -2.018 0.596
H 2.315 -0.566 0.133
H 1.307 1.843 -0.371
H 1.859 0.720 -1.636
H 0.659 1.952 -2.003
H 0.387 -1.212 -2.370
H -1.323 -1.197 -1.913
H -0.684 0.071 -2.967
H -1.469 1.835 -1.160
H -3.649 0.738 -0.683
H -2.995 1.380 1.161

Saddle point (Å), 202 kJ/mol above the start
C -0.088 -0.210 2.594
N -0.505 0.042 1.219
C 0.272 -0.671 0.109
N 1.639 -0.942 0.388
C 0.049 0.258 -1.142
C 1.342 0.974 -1.554
C -0.413 -0.622 -2.305
N -0.953 1.200 -0.684
P -2.270 -0.132 0.785
H 0.958 0.057 2.720
H -0.697 0.395 3.259
H -0.229 -1.259 2.851
H -0.466 1.059 0.786
H -0.234 -1.626 -0.034
H 1.782 -1.577 1.158
H 2.209 -0.117 0.495
H 1.722 1.593 -0.738
H 2.122 0.289 -1.887
H 1.101 1.651 -2.375
H 0.321 -1.400 -2.531
H -1.366 -1.091 -2.063
H -0.548 -0.012 -3.199
H -1.258 1.804 -1.437
H -2.708 1.151 1.153
H -2.546 -0.640 2.120

Product (Å), -10 kJ/mol from the start
C 0.249 0.204 2.199
N -0.759 -0.063 1.185
C -0.320 -0.727 -0.061
N 0.726 -1.715 0.094
C 0.047 0.295 -1.159
C 1.302 1.106 -0.836
C 0.246 -0.444 -2.476
N -1.134 1.147 -1.315
P -2.317 -0.469 1.734
H 1.187 0.525 1.750
H -0.102 1.006 2.848
H 0.451 -0.671 2.828
H -1.282 1.675 -0.464
H -1.200 -1.242 -0.447
H 0.419 -2.474 0.687
H 1.559 -1.321 0.507
H 1.147 1.745 0.034
H 2.175 0.473 -0.662
H 1.534 1.755 -1.681
H 1.118 -1.092 -2.437
H -0.632 -1.046 -2.705
H 0.382 0.278 -3.283
H -0.981 1.810 -2.064
H -2.560 0.677 2.528
H -2.017 -1.261 2.886

Changing bonds at start, saddle and product (Å; atoms numbered as listed): N2–H13 1.01, 1.11, 2.45; N8–P9 1.71, 2.38, 3.65; N2–P9 3.07, 1.83, 1.70; N8–H13 2.71, 1.56, 1.01


FCOC1CC=CC1 → C=O.FC1CC=CC1 (loss of formaldehyde)

Start (Å)
F 2.368 1.941 -0.875
C 1.053 1.743 -1.271
O 0.285 1.334 -0.217
C 0.536 -0.020 0.195
C -0.195 -1.011 -0.729
C -1.474 -1.296 0.010
C -1.429 -0.845 1.264
C -0.115 -0.183 1.571
H 1.090 1.009 -2.079
H 0.666 2.699 -1.612
H 1.613 -0.178 0.222
H -0.360 -0.584 -1.718
H 0.389 -1.924 -0.868
H -2.306 -1.826 -0.432
H -2.219 -0.959 1.993
H -0.218 0.791 2.050
H 0.497 -0.809 2.223

Saddle point (Å), 323 kJ/mol above the start
F 1.625 1.498 -0.655
C 0.154 1.933 -1.222
O -0.658 1.423 -0.404
C 0.880 -0.262 0.199
C 0.122 -1.151 -0.725
C -1.156 -1.407 0.025
C -1.127 -0.864 1.242
C 0.170 -0.149 1.498
H 0.269 1.484 -2.223
H 0.296 3.020 -1.228
H 1.955 -0.262 0.177
H -0.007 -0.719 -1.717
H 0.719 -2.062 -0.861
H -1.984 -1.951 -0.402
H -1.928 -0.894 1.963
H 0.056 0.890 1.805
H 0.790 -0.647 2.257

Product (Å), 52 kJ/mol from the start
F 1.313 1.124 -0.670
C -1.765 1.794 -0.867
O -2.953 1.894 -0.684
C 1.511 -0.100 -0.015
C 0.780 -1.181 -0.808
C -0.560 -1.253 -0.125
C -0.544 -0.622 1.050
C 0.810 -0.030 1.340
H -1.351 1.274 -1.744
H -1.027 2.219 -0.170
H 2.587 -0.243 0.047
H 0.730 -0.907 -1.861
H 1.308 -2.135 -0.742
H -1.409 -1.778 -0.537
H -1.379 -0.556 1.732
H 0.782 0.999 1.698
H 1.346 -0.621 2.085

Bond lengths, start to saddle to product (Å; atoms in order): F1–C2 1.39, 1.63, 3.16; O3–C4 1.44, 2.36, 4.93; F1–C4 2.89, 2.09, 1.40